Computed reactant, transition state and product (electronic energies, gas phase; ±3 kJ/mol)

OC(S)/C=N\C#CF → O/C=C/N=C=C(F)S ([1,5] shift of a group)

12
reactant, positions in Å
O -2.0 1.0 -0.3
C -0.6 0.5 -0.3
S 0.1 0.5 -1.9
C -0.7 -0.9 0.3
N 0.3 -1.4 0.9
C 1.4 -0.7 1.2
C 2.5 -0.3 1.5
F 3.6 0.3 1.8
H -2.0 1.8 -0.8
H 0.0 1.2 0.3
H -0.7 -0.4 -2.5
H -1.6 -1.4 0.1

12
transition state, 122 kJ/mol above the reactant
O -1.7 1.3 -0.5
C -0.6 0.7 0.1
S 0.9 0.7 -1.1
C -0.9 -0.7 0.5
N 0.1 -1.5 0.9
C 1.3 -1.0 1.2
C 1.9 -0.1 0.4
F 3.1 0.5 0.4
H -2.2 0.6 -1.0
H -0.2 1.3 0.9
H 0.6 -0.5 -1.7
H -1.8 -1.2 0.3

12
product, -84 kJ/mol relative to the reactant
O -2.7 1.2 1.0
C -1.5 0.7 0.6
S 2.4 0.6 -2.0
C -1.3 -0.7 0.6
N -0.0 -1.2 0.1
C 1.0 -0.6 -0.1
C 2.1 -0.1 -0.4
F 3.1 0.1 0.5
H -3.3 0.5 1.2
H -0.7 1.4 0.4
H 3.2 -0.4 -2.5
H -2.0 -1.4 0.8

Bond lengths, start to saddle to product (Å; atoms in order): C2–S3 1.82, 1.93, 4.75; S3–C7 4.23, 1.97, 1.74


CCN(CS)CC(C)N → CC[NH+](C[S-])CC(C)N ([1,3] hydrogen shift)

25
reactant, positions in Å
C 0.1 -2.7 0.2
C -0.3 -1.7 -1.0
N -0.6 -0.4 -0.5
C -1.4 0.4 -1.5
S -3.1 -0.2 -1.5
C 0.7 0.4 -0.3
C 0.5 1.5 0.7
C 1.8 2.2 1.0
N -0.0 1.0 2.0
H -0.7 -2.7 0.9
H 0.2 -3.7 -0.2
H 1.0 -2.3 0.7
H 0.4 -1.8 -1.7
H -1.2 -2.1 -1.4
H -1.0 0.2 -2.5
H -1.3 1.4 -1.3
H -3.4 0.2 -0.3
H 1.1 0.7 -1.2
H 1.4 -0.4 0.1
H -0.2 2.2 0.3
H 1.7 3.0 1.7
H 2.2 2.6 0.0
H 2.6 1.5 1.4
H 0.7 0.5 2.5
H -0.8 0.4 1.8

25
transition state, 111 kJ/mol above the reactant
C 0.2 -2.7 0.1
C -0.1 -1.8 -1.1
N -0.4 -0.4 -0.7
C -1.2 0.3 -1.7
S -2.9 0.1 -1.0
C 0.7 0.4 -0.1
C 0.2 1.5 0.7
C 1.5 2.3 1.2
N -0.6 1.2 1.9
H -0.7 -2.7 0.7
H 0.4 -3.7 -0.3
H 1.1 -2.4 0.6
H 0.8 -1.7 -1.8
H -0.9 -2.1 -1.7
H -1.1 -0.2 -2.7
H -0.9 1.4 -1.8
H -1.6 -0.4 -0.1
H 1.3 0.7 -1.0
H 1.3 -0.3 0.5
H -0.4 2.2 0.1
H 1.2 3.2 1.8
H 2.1 2.7 0.3
H 2.1 1.7 1.8
H -0.1 0.4 2.4
H -1.5 0.8 1.6

25
product, +63 kJ/mol relative to the reactant
C 0.5 -2.7 -0.0
C -0.1 -1.8 -1.1
N -0.4 -0.4 -0.6
C -1.4 0.3 -1.6
S -3.0 0.1 -0.9
C 0.7 0.4 -0.1
C 0.2 1.6 0.7
C 1.4 2.3 1.3
N -0.8 1.3 1.7
H -0.3 -2.8 0.7
H 0.6 -3.7 -0.5
H 1.4 -2.4 0.4
H 0.7 -1.6 -1.9
H -1.0 -2.2 -1.6
H -1.2 -0.2 -2.6
H -1.0 1.3 -1.7
H -1.1 -0.6 0.2
H 1.3 0.7 -1.0
H 1.3 -0.2 0.5
H -0.3 2.3 -0.0
H 1.1 3.2 1.8
H 2.2 2.5 0.6
H 1.9 1.6 2.1
H -0.5 0.6 2.3
H -1.7 1.0 1.3

Changing bonds at start, saddle and product (Å; atoms numbered as listed): S5–H17 1.34, 1.63, 2.32; N3–H17 2.89, 1.33, 1.03